Loss of hydrogen bromide, calculated (gas phase, no zero-point energy; products apart; closed-shell steps only; machine-learned potential, ±0.7 kcal/mol)

(barrier, reaction energy; kcal/mol)
C=CC(Br)(CC)C1CC1 | Br.C=C=C(CC)C1CC1 | 45.1 | +30.7
CC1=CCC(=O)C1(Br)CCl | Br.CC1=C(CCl)C(=O)C=C1 | 39.2 | +22.1
CC1(Br)CCOCC1=N | Br.C=C1CCOCC1=N | 46.6 | +22.4
C=C(C)[C@@](C)(Br)[C@@H](F)CC | Br.C=C(C)C(=C)C(F)CC | 52.2 | +20.3
CC1=CC(C(=O)Br)SC1 | Br.CC1=CC(=C=O)SC1 | 42.3 | +30.3
C=C(Br)C(=C)NCC | Br.C#CC(=C)NCC | 59.2 | +31.8
C[SiH](C)C(=S)C(C)(O)Br | Br.CC(=O)C(=S)[SiH](C)C | 34.6 | +14.2
C/C=C(/OCC)C(C)Br | Br.C=C/C(=C/C)OCC | 39.9 | +20.9
C/C=C(/OCC)C(C)Br | Br.C=C/C(=C\C)OCC | 46.3 | +20.0
O[C@@]1(Br)OC[C@@H](S)O1 | Br.O=C1OCC(S)O1 | 11.0 | -6.8
C=C(C)[C@@](C)(Br)[C@@H](F)CC | Br.C=C(C)/C(C)=C(\F)CC | 48.9 | +19.1
C=C1CCC(C)P1Br | Br.C=C1CCC(C)=P1 | 54.0 | +34.6